Computed reactions and their energies (gas phase, no zero-point energy; products apart; closed-shell steps only)

**[N-]=[N+]=N[C@@H]1C[C@@H](Cl)CO1**
→ ClC1CN=COC1.N#N: reaction energy -226 ± 3 kJ/mol

**O=[N+]([O-])OC1CCCO1**
→ C1=COCC1.O=[N+]([O-])O: reaction energy 90 ± 3 kJ/mol
→ O=[N+]([O-])O.[C]1CCCO1: reaction energy 251 ± 3 kJ/mol
→ O=C1CCCO1.O=NO: reaction energy -146 ± 3 kJ/mol
→ O=CCCCO[N+](=O)[O-]: reaction energy 17 ± 3 kJ/mol

**C#C[C@@H]1CO[C@@H](ON=O)C1**
→ C#CC1C=COC1.O=NO: reaction energy 93 ± 3 kJ/mol
→ C#CC(CN=O)COC=O: reaction energy -33 ± 3 kJ/mol
→ C#CC(/C=C/ON=O)CO: reaction energy 69 ± 3 kJ/mol
→ C#CC(/C=C\ON=O)CO: reaction energy 69 ± 3 kJ/mol

**CP(C)(=O)[C@@H]1C[C@H](Br)CO1**
→ CP(C)(O)=C1CC(Br)CO1: reaction energy 174 ± 3 kJ/mol
→ Br.CP(C)(=O)C1C=CCO1: reaction energy 91 ± 3 kJ/mol
→ CP1(C)(O)C2CC(Br)C1O2: reaction energy 201 ± 3 kJ/mol
→ CP(C)(O)=CCC(Br)C=O: reaction energy 125 ± 3 kJ/mol
→ CP(C)(=O)/C=C/C(Br)CO: reaction energy 27 ± 3 kJ/mol
→ C=C(Br)CC(O)P(C)(C)=O: reaction energy 35 ± 3 kJ/mol
→ CP1(C)=COCC(Br)CO1: reaction energy 223 ± 3 kJ/mol

**CC(C)(C)[C@@H]1CO[C@@H](ON=O)C1**
→ CC(C)(C)C1COC(=O)C1.N=O: reaction energy -16 ± 9 kJ/mol
→ CC(C)(C)C(CN=O)COC=O: reaction energy -32 ± 4 kJ/mol
→ CC(C)(C)C(/C=C\ON=O)CO: reaction energy 71 ± 4 kJ/mol

**O=[N+]([O-])O[C@@H]1C[C@H](C2CC2)CO1**
→ C1=CC(C2CC2)CO1.O=[N+]([O-])O: reaction energy 90 ± 4 kJ/mol
→ O=C1CC(C2CC2)CO1.O=NO: reaction energy -147 ± 4 kJ/mol
→ ON1O[C@@H]2C[C@H](C3CC3)[C@@H](O2)O1: reaction energy 59 ± 4 kJ/mol
→ C1C[C@@H]2ON(O1)O[C@@H]1C[C@H]2CO1: reaction energy 12 ± 4 kJ/mol